Lowest calculated barriers found (gas phase, no zero-point energy; relative to separate molecules; products apart, ions in contact; closed-shell steps only; from a machine-learned potential)

reaction, reaction energy, barrier (kcal/mol)
CCC1=C[C@@H](C)[C@@H]1OC>>C/C=C/C(=C/OC)CC,-10.5 ± 0.4,27.9 ± 0.4
CCC1=C[C@@H](C)[C@@H]1OC>>C=O.CCC1=CC(C)C1,+11.8 ± 0.4,51.2 ± 0.4
CC(P)=C=CCC(C)O>>CC(=P)/C=C/CC(C)O,-15.9 ± 0.6,46.5 ± 0.6
CC(P)=C=CCC(C)O>>C[C@@H]1CC=C([C@@H](C)P)O1,-25.1 ± 0.6,55.4 ± 0.6
CC(P)=C=CCC(C)O>>C/C(P)=C\[C@@H]1C[C@H](C)O1,-1.8 ± 0.6,69.8 ± 0.6
CC(P)=C=CCC(C)O>>C=CCC=C=C(C)P.O,+15.7 ± 0.6,70.5 ± 0.6
CC(P)=C=CCC(C)O>>CC1=C(P)CCC(C)O1,-32.3 ± 0.6,81.4 ± 0.7
CC(P)=C=CCC(C)O>>CC=C=C(C)P.CC=O,+12.9 ± 0.6,88.8 ± 0.6
Cc1nnc[nH]1>>CC1=NCN=N1,+20.3 ± 0.4,55.7 ± 0.4
Cc1nnc[nH]1>>CC1N=CN=N1,+24.0 ± 0.4,56.1 ± 0.4
Cc1nnc[nH]1>>C=C1NC=NN1,+23.4 ± 0.5,75.5 ± 0.4
O=C1SC=C(F)CC1Br>>O=C=CCC(F)(Br)C=S,+27.2 ± 0.6,53.8 ± 2.1
O=C1SC=C(F)CC1Br>>O=C(Br)C1CC(F)=CS1,+1.4 ± 0.6,55.3 ± 0.6
O=C1SC=C(F)CC1Br>>Br.O=c1ccc(F)cs1,+6.7 ± 0.7,55.7 ± 0.6
O=C1SC=C(F)CC1Br>>O=C=C(Br)C/C(F)=C\S,+32.7 ± 0.6,67.4 ± 0.7
O=C1SC=C(F)CC1Br>>O=C=C(Br)CC(F)C=S,+34.1 ± 0.6,67.5 ± 0.7
O=C1SC=C(F)CC1Br>>OC1=C(Br)CC(F)=CS1,+11.4 ± 0.6,68.5 ± 0.6
O=C1SC=C(F)CC1Br>>O=C1[S+]=C[C@@]2(F)C[C@@H]12.[Br-],+65.8 ± 2.2,69.3 ± 2.1
O=C1SC=C(F)CC1Br>>O=CC(Br)/C=C(/F)C=S,+27.6 ± 0.7,70.2 ± 0.6
O=C1SC=C(F)CC1Br>>C=C(F)C=S.O=C=CBr,+55.1 ± 0.6,72.8 ± 0.6
CC(N)=C=C=S.O/C=C\CS>>C/C(N)=C\C(=S)C(C=O)CS,-40.5 ± 0.8,14.5 ± 0.8
CC(N)=C=C=S.O/C=C\CS>>CC(=N)C#CS.O=CCCS,+4.3 ± 0.8,18.4 ± 0.8
CC(N)=C=C=S.O/C=C\CS>>C/C(N)=C\C(=S)SC/C=C\O,-37.9 ± 0.8,31.2 ± 0.8
CC(N)=C=C=S.O/C=C\CS>>C[C@@](N)(C=C=S)[C@H](O)/C=C/S,-17.2 ± 0.8,37.2 ± 0.8
CC(N)=C=C=S.O/C=C\CS>>C=C(N)C(=C=S)C(CO)CS,-18.1 ± 0.8,40.5 ± 0.8
C=NC1=CSCC1>>C#[N+][C-]1CCSC1,+29.9 ± 0.5,58.8 ± 0.5
C=NC1=CSCC1>>C=N/C(C=S)=C/C,+16.4 ± 0.5,72.7 ± 0.5
C=NC1=CSCC1>>C/N=C1/[CH-][S+]=CC1,+26.1 ± 0.5,92.1 ± 0.5
CC([SiH3])NN.NC1=C=CC=N1>>C[C@@H](NN)[SiH2][C@@H]1C=CN=C1N,-92.3 ± 0.8,-1.3 ± 2.2
CC([SiH3])NN.NC1=C=CC=N1>>CC(NN)[SiH2]C1=CCN=C1N,-94.2 ± 0.8,10.5 ± 0.8
CC(C)C1(N)CSCO1>>CC(C)C(=N)CSCO,+10.4 ± 0.7,52.0 ± 0.6
CC(C)C1(N)CSCO1>>CC(C)=C1CSCO1.N,+19.5 ± 0.6,82.3 ± 0.6
CC(C)C1(N)CSCO1>>CSCOC(=N)C(C)C,+6.9 ± 0.6,83.5 ± 0.6
CC(C)C1(N)CSCO1>>CSCOC(N)=C(C)C,+19.5 ± 0.7,86.0 ± 0.8
CC(C)C1(N)CSCO1>>CCC.N=C1CSCO1,+16.1 ± 0.6,99.6 ± 0.6